Computed activation energies (gas phase, no zero-point energy; relative to the pair in contact)

CN=C=S.[Cl-]

| product | barrier (eV) |
|---|---|
| CCl.N#C[S-] | 0.92 ± 0.02 |
| [S-]/C=N/CCl | 3.09 ± 0.02 |

FC(F)(F)OCN=C=S.[C-]#N

| product | barrier (eV) |
|---|---|
| N#C/C([S-])=N\COC(F)(F)F | 0.11 ± 0.03 |
| [C-]#[N+]/C([S-])=N\COC(F)(F)F | 0.25 ± 0.03 |
| N#CCN=C=S.[O-]C(F)(F)F | 0.64 ± 0.03 |
| N#CCOC(F)(F)F.N#C[S-] | 0.90 ± 0.03 |
| N#CN([C-]=S)COC(F)(F)F | 1.38 ± 0.04 |

S=C=NCCl.[CH2-]C#N

| product | barrier (eV) |
|---|---|
| N#CC/C([S-])=N\CCl | 0.08 ± 0.02 |
| N#CCCN=C=S.[Cl-] | 0.30 ± 0.02 |
| CC#N.S=[C-]/N=C/Cl | 0.32 ± 0.02 |

C=C[O-].OCN=C=S

| product | barrier (eV) |
|---|---|
| C=CO.[O-]CN=C=S | 0.02 ± 0.02 |
| C=O.CC=O.N#C[S-] | 0.49 ± 0.02 |
| C=COCO.N#C[S-] | 1.09 ± 0.02 |

COc1ccc(CN=C=S)cc1.[Cl-]

| product | barrier (eV) |
|---|---|
| COc1ccc(CCl)cc1.N#C[S-] | 1.04 ± 0.04 |

S=C=NCc1cccs1.[OH-]

| product | barrier (eV) |
|---|---|
| N#C[S-].OCc1cccs1 | 0.60 ± 0.03 |

CCCN=C=S.[C-]#N

| product | barrier (eV) |
|---|---|
| CCC/N=C(/[S-])C#N | 0.50 ± 0.02 |
| CCCC#N.N#C[S-] | 0.97 ± 0.02 |

S=C=NCS.[Br-]

| product | barrier (eV) |
|---|---|
| Br.C=S.N#C[S-] | 1.15 ± 0.02 |
| N#C[S-].SCBr | 1.32 ± 0.02 |

CCCN=C=S.[BH4-]

| product | barrier (eV) |
|---|---|
| B.CCC/N=C/[S-] | 0.61 ± 0.02 |
| B.CCC.N#C[S-] | 1.20 ± 0.02 |

NC(=O)CN=C=S.[C-]#N

| product | barrier (eV) |
|---|---|
| C#N.N=C([O-])CN=C=S | 0.16 ± 0.03 |

C=CCN=C=S.[BH4-]

| product | barrier (eV) |
|---|---|
| B.C=CC.N#C[S-] | 1.05 ± 0.02 |
| N=C=S.[BH3-]CC=C | 2.82 ± 0.09 |

C=[N+]([O-])[O-].NCS

| product | barrier (eV) |
|---|---|
| C=[N+]([O-])O.NC[S-] | 0.34 ± 0.02 |
| C=N.C=[N+]([O-])O.[SH-] | 1.05 ± 0.02 |
| NCC[N+](=O)[O-].[SH-] | 1.29 ± 0.02 |
| C=[N+]([O-])OCN.[SH-] | 1.35 ± 0.02 |
| C=N[O-].NCSO | 1.57 ± 0.02 |
| C=N[O-].NC[SH]=O | 2.85 ± 0.02 |
| N.O=[N+]([O-])CC[S-] | 2.96 ± 0.02 |